Computed reactions and barriers (gas phase, no zero-point energy; from a machine-learned potential, ±0.018 eV)

C(/C(=C\[CH:2]1CC1)C1CC1)=[O:1]>>C(/C(=C\[OH:1])C1CC1)=[C:2]1CC1
broken C2-H3; formed O1-H3
barrier 1.70 eV   reaction energy 0.76 eV

O=C/[C:1](C1CC1)=[CH:2]\[CH:3]1CC1>>O=C[C:1]1(C2CC2)[CH2:2][C:3]12CC2
broken C3-H4; formed C1-C3, C2-H4
barrier 3.38 eV   reaction energy 0.56 eV